CC(=O)/C=C/C=O with 5 partners: lowest computed barriers found (electronic energies, gas phase; relative to separate molecules; machine-learned potential)

| partner | products | barrier (kJ/mol) | reaction energy (kJ/mol) |
|---|---|---|---|
| ozone | CC(=O)[C@@H]1OOO[C@H]1C=O | 20 ± 2 | -206 ± 2 |
| hydroxyborane | CC(=O)C/C=C\OBO | 47 ± 3 | -225 ± 3 |
| phosphaethene | CC(=O)C1C=COPC1 | 51 ± 3 | -184 ± 3 |
| ammonia | C/C(O)=C/C(N)C=O | 84 ± 2 | -35 ± 2 |
| aniline | CC(=O)[C@@H]1[C@@H](C=O)[C@H]2C=C[C@]1(N)C=C2 | 101 ± 4 | 27 ± 4 |